Calculated reaction path (gas phase, no zero-point energy; machine-learned potential, ±0.4 kcal/mol)

CNCC(O)Br → Br.CNCC=O (loss of hydrogen bromide)

Reactant (Å):
C -1.441 0.362 1.356
N -0.711 -0.276 0.268
C 0.449 0.492 -0.150
C 1.282 -0.363 -1.081
O 1.520 -1.599 -0.559
Br 0.284 -0.491 -2.824
H -1.741 1.391 1.126
H -0.814 0.383 2.246
H -2.332 -0.218 1.582
H -1.320 -0.391 -0.533
H 1.058 0.690 0.737
H 0.206 1.449 -0.622
H 2.216 0.098 -1.378
H 0.722 -1.820 -0.051

Transition state (Å), 35.6 kcal/mol above it:
C -1.394 0.401 1.383
N -0.623 -0.248 0.331
C 0.540 0.497 -0.048
C 1.556 -0.344 -0.709
O 1.461 -1.580 -0.878
Br -0.649 -0.796 -2.782
H -1.704 1.419 1.126
H -0.808 0.440 2.302
H -2.284 -0.191 1.577
H -1.180 -0.384 -0.513
H 1.067 0.858 0.849
H 0.381 1.379 -0.683
H 2.529 0.074 -0.952
H 0.487 -1.815 -0.886

Product (Å), at +12.3 kcal/mol:
C -1.387 0.621 1.257
N -0.446 -0.180 0.495
C 0.820 0.475 0.321
C 1.732 -0.245 -0.623
O 1.400 -1.156 -1.345
Br -1.580 -2.124 -2.554
H -1.547 1.624 0.842
H -1.023 0.735 2.279
H -2.343 0.105 1.299
H -0.839 -0.430 -0.401
H 1.339 0.555 1.282
H 0.753 1.511 -0.062
H 2.769 0.129 -0.649
H -0.270 -1.912 -2.022

Changing bonds at start, saddle and product (Å; atoms numbered as listed): C4–Br6 2.01, 3.06, 4.27; O5–H14 0.97, 1.00, 1.95; Br6–H14 3.11, 2.43, 1.43